Calculated reaction energies (electronic energies, gas phase; relative to separate molecules; machine-learned potential)

From C=C(S)C#CS.NC/C(Cl)=C\O

| product | reaction energy (kcal/mol) |
|---|---|
| C=C(S)C(=C=S)C(Cl)(CN)CO | -34.4 ± 0.8 |
| NC[C@H](Cl)[C@H](O)CC(=S)C#CS | -27.0 ± 0.8 |
| C=C(S)/C(=C\S)C(Cl)(C=O)CN | -41.3 ± 0.8 |

From COC1=CC=C(C)C1

| product | reaction energy (kcal/mol) |
|---|---|
| COC1=CC(C)C=C1 | 1.6 ± 0.3 |
| COC1C=CC(C)=C1 | 8.9 ± 0.3 |
| C[C@H]1C=C[C@]2(CO2)C1 | 8.5 ± 0.3 |
| C[OH+]c1ccc(C)[cH-]1 | 64.7 ± 0.4 |

From Br.COC(=O)/C=C/c1ccc(Cl)cc1

| product | reaction energy (kcal/mol) |
|---|---|
| COC(O)(Br)/C=C/c1ccc(Cl)cc1 | 7.3 ± 1.0 |
| COC(=O)C(Br)Cc1ccc(Cl)cc1 | -13.8 ± 1.0 |
| COC(=O)/C=C/[C@H]1C=CC(Cl)=C[C@@H]1Br | 16.8 ± 1.0 |